Calculated reaction path (electronic energies, gas phase; machine-learned potential, ±3 kJ/mol)

CNC(O)(C[SiH3])CC1=CC1 → C=C1CC1.CNC(=O)C[SiH3]

Reactant (Å):
C 0.89 1.17 -2.21
N 1.35 0.11 -1.32
C 0.45 -0.29 -0.26
O 1.08 -1.44 0.27
C 0.38 0.82 0.79
Si 2.08 1.52 1.19
C -0.95 -0.69 -0.78
C -1.79 -1.25 0.30
C -2.27 -2.27 0.94
C -2.66 -0.93 1.49
H -0.03 0.93 -2.76
H 1.67 1.39 -2.93
H 0.71 2.08 -1.63
H 1.60 -0.71 -1.85
H 0.43 -1.89 0.82
H -0.09 0.42 1.69
H -0.26 1.64 0.45
H 2.53 2.46 0.15
H 3.09 0.46 1.38
H 1.97 2.28 2.45
H -1.44 0.19 -1.20
H -0.82 -1.43 -1.57
H -2.38 -3.34 1.04
H -2.21 -0.57 2.41
H -3.67 -0.56 1.32

Transition state (Å), 147 kJ/mol above it:
C 1.00 0.96 -2.24
N 1.26 -0.09 -1.28
C 0.50 -0.20 -0.11
O 0.72 -1.30 0.55
C 0.39 1.06 0.71
Si 2.08 1.62 1.31
C -1.48 -0.34 -0.85
C -1.93 -1.19 0.13
C -1.63 -2.36 0.76
C -2.39 -1.29 1.54
H -0.01 0.92 -2.66
H 1.71 0.87 -3.05
H 1.14 1.93 -1.78
H 1.44 -1.00 -1.68
H -0.26 -1.88 0.75
H -0.26 0.85 1.56
H -0.08 1.87 0.15
H 2.83 2.25 0.20
H 2.85 0.49 1.84
H 1.90 2.64 2.37
H -1.84 0.68 -0.88
H -1.23 -0.78 -1.81
H -1.73 -3.42 0.62
H -1.87 -0.77 2.34
H -3.46 -1.39 1.70

Product (Å), at -93 kJ/mol:
C 1.27 0.82 -1.96
N 1.45 -0.24 -0.98
C 1.03 -0.21 0.31
O 1.06 -1.21 1.01
C 0.61 1.13 0.86
Si 2.08 2.10 1.53
C -2.23 -0.22 -1.13
C -2.08 -1.15 -0.20
C -1.73 -2.53 0.13
C -2.21 -1.54 1.20
H 0.22 0.99 -2.19
H 1.79 0.53 -2.87
H 1.71 1.75 -1.60
H 1.65 -1.17 -1.31
H -0.68 -2.79 0.18
H -0.07 0.93 1.69
H 0.08 1.73 0.12
H 2.97 2.48 0.41
H 2.83 1.28 2.49
H 1.59 3.33 2.18
H -2.58 0.77 -0.88
H -2.02 -0.43 -2.17
H -2.40 -3.32 -0.17
H -1.46 -1.20 1.90
H -3.21 -1.67 1.60

Bond lengths, start to saddle to product (Å; atoms in order): C3-C7 1.55, 2.12, 3.57; O4-H15 0.96, 1.16, 2.49; C9-H15 2.73, 1.45, 1.08


C=COC(=O)Cc1ccc(Cl)cc1 → C#C.O=C(O)Cc1ccc(Cl)cc1 (loss of acetylene)

Reactant (Å):
C 1.35 0.83 0.65
C 1.74 -0.28 -0.30
O 2.14 -0.12 -1.42
O 1.54 -1.48 0.30
C 1.71 -2.68 -0.36
C 2.09 -2.92 -1.61
C -0.14 1.06 0.57
C -0.68 1.79 -0.49
C -2.05 1.98 -0.59
C -2.89 1.45 0.38
Cl -4.59 1.70 0.27
C -2.37 0.72 1.45
C -1.00 0.52 1.53
H 1.64 0.56 1.66
H 1.89 1.73 0.34
H 1.46 -3.48 0.33
H 2.35 -2.15 -2.32
H 2.15 -3.96 -1.91
H -0.03 2.20 -1.24
H -2.47 2.55 -1.41
H -3.04 0.31 2.19
H -0.59 -0.05 2.35

Transition state (Å), 240 kJ/mol above it:
C 1.36 0.83 0.59
C 1.68 -0.48 -0.08
O 2.08 -0.42 -1.30
O 1.53 -1.54 0.56
C 1.72 -3.14 -0.38
C 2.08 -2.98 -1.58
C -0.13 1.08 0.51
C -0.66 1.81 -0.55
C -2.04 2.01 -0.65
C -2.87 1.48 0.32
Cl -4.58 1.73 0.21
C -2.36 0.74 1.38
C -0.99 0.55 1.47
H 1.68 0.76 1.63
H 1.91 1.62 0.09
H 1.44 -3.67 0.50
H 2.16 -1.48 -1.63
H 2.26 -3.71 -2.35
H -0.01 2.22 -1.31
H -2.46 2.58 -1.47
H -3.03 0.33 2.12
H -0.58 -0.03 2.29

Product (Å), at 90 kJ/mol:
C 1.29 0.92 0.70
C 1.58 -0.50 0.29
O 1.87 -0.60 -1.02
O 1.53 -1.45 1.03
C 2.05 -3.80 -1.03
C 2.34 -3.77 -2.19
C -0.19 1.18 0.60
C -0.71 1.93 -0.45
C -2.07 2.16 -0.56
C -2.92 1.63 0.40
Cl -4.63 1.91 0.27
C -2.43 0.87 1.45
C -1.07 0.66 1.55
H 1.63 1.03 1.73
H 1.84 1.60 0.06
H 1.79 -3.76 0.00
H 1.99 -1.54 -1.23
H 2.60 -3.77 -3.22
H -0.04 2.33 -1.20
H -2.48 2.74 -1.38
H -3.11 0.47 2.19
H -0.67 0.06 2.37

Bond lengths, start to saddle to product (Å; atoms in order): O4-C5 1.38, 1.86, 3.16; C6-H17 1.07, 1.50, 2.46; O3-H17 2.23, 1.11, 0.97